Isomers, calculated energies in kcal/mol (electronic energies, gas phase; best shapes found; ±0.6 kcal/mol)

C=Cc1sncc1CF < C=CC1(F)SN=CC1=C < C=C1C=NS[C@@]12C[C@H]2F < F[C@@]12SN=C[C@@]13CC[C@H]32 < C=C=C(F)C(=C)/C=N\S
0.0, 20.9, 29.9, 33.9, 58.1